Computed activation energies (gas phase, electronic energies; relative to separate molecules; closed-shell steps only; from a machine-learned potential)

Start: B/C=C1/CCC1C
  BC=C=C.C=CC   Ea = 61 ± 1 kcal/mol
  B/C=C\CCC=C   Ea = 74 ± 1 kcal/mol
Start: C=C(NC)C(=C=N)CCl
  C=C(C#N)C(=C)NC.Cl   Ea = 35 ± 1 kcal/mol
  CN/C(C)=C(/C#N)CCl   Ea = 43 ± 1 kcal/mol
Start: CC/N=C/CCC#N
  CCN[C@H]1C[C@H]1C#N   Ea = 56 ± 1 kcal/mol
  CCN/C=C/CC#N   Ea = 67 ± 1 kcal/mol
  C=C.N#CCCC=N   Ea = 72 ± 1 kcal/mol
  C=C=N.C=C=NCC   Ea = 88 ± 1 kcal/mol
  CC/N=C1/CC[C]N1   Ea = 90 ± 1 kcal/mol
  CC/N=C/CC=C=N   Ea = 95 ± 1 kcal/mol
Start: C=C(N)C(C)(O)NC
  C=C(N)C(C)=O.CN   Ea = 39 ± 1 kcal/mol
  CN[C@]1(C)O[C@]1(C)N   Ea = 41 ± 1 kcal/mol
  C=C(N)/C(C)=N/C.O   Ea = 54 ± 1 kcal/mol
  CNC(C)(O)C(C)=N   Ea = 66 ± 1 kcal/mol
  C.C=C(N)C(=O)NC   Ea = 79 ± 1 kcal/mol
Start: FC#C/C=C\S.NCC1=C(N=S)OO1
  NCC12OOC1=NSC(F)=C2/C=C\S   Ea = 2 ± 2 kcal/mol
  NC[C@]12OOC1=NS[C@H](S)[C@@H]2C#CF   Ea = 4 ± 2 kcal/mol
  NCC1(C(F)=C=CC=S)OO/C1=N/S   Ea = 15 ± 2 kcal/mol
Start: CB(N)S.CC1=NONC1
  CB(N)SC1(C)CNON1   Ea = 44 ± 1 kcal/mol
Start: C[C@H]1BC[C@@]1(C)Cl
  C/C=C(\C)CBCl   Ea = 11 ± 1 kcal/mol
  BCC(C)(Cl)C=C   Ea = 17 ± 1 kcal/mol
Start: CP1[C@H]2CC[C@H]2[C@@]1(C)F
  C/P=C/CC/C=C(/C)F   Ea = 44 ± 2 kcal/mol
  C=C1[C@@H]2CC[C@@H]2P1C.F   Ea = 58 ± 1 kcal/mol
  C/P=C(\C)F.C1=CCC1   Ea = 68 ± 2 kcal/mol